Easiest reactions found, calculated (gas phase, electronic energies; reactants and products apart; closed-shell steps only; machine-learned potential)

From CCCCC(NC)NCC
→ C=C.CCCCC(N)NC: activation energy 74.1 ± 0.7 kcal/mol   ΔE 18.9 ± 0.7 kcal/mol
→ CCCC/C=N/CC.CN: activation energy 79.7 ± 2.1 kcal/mol   ΔE 12.2 ± 0.7 kcal/mol
→ CCCCC=N.CCNC: activation energy 88.4 ± 0.7 kcal/mol   ΔE 14.7 ± 0.7 kcal/mol

From C[BH2-][O+](C)CC=O
→ CBOC.CC=O: activation energy 60.4 ± 0.5 kcal/mol   ΔE -41.3 ± 0.5 kcal/mol
→ C.CBOCC=O: activation energy 60.9 ± 0.6 kcal/mol   ΔE -43.3 ± 0.5 kcal/mol
→ C=CO.C=[O+][BH2-]C: activation energy 62.3 ± 0.5 kcal/mol   ΔE 18.2 ± 0.5 kcal/mol
→ C[BH2-][O+](C)/C=C/O: activation energy 69.3 ± 0.5 kcal/mol   ΔE 10.6 ± 0.5 kcal/mol
→ C=C=O.C[BH2-][OH+]C: activation energy 82.1 ± 0.8 kcal/mol   ΔE 11.3 ± 0.5 kcal/mol
→ C[O+](C)[BH2-]CC=O: activation energy 90.7 ± 0.5 kcal/mol   ΔE -8.6 ± 0.5 kcal/mol

From BC(=O)C([SiH3])=C=CC
→ BC1(O)C([SiH3])=C1C=C: activation energy 52.6 ± 0.6 kcal/mol   ΔE 21.5 ± 0.6 kcal/mol

From NCC1CO1.O=N/C(Cl)=[NH+]\[O-]
→ NC(C1CO1)[NH+]([O-])/C(Cl)=[NH+]\[O-]: activation energy 34.8 ± 2.2 kcal/mol   ΔE -4.5 ± 2.1 kcal/mol
→ NCC1OC[O+]1/N=C(/Cl)N[O-]: activation energy 56.1 ± 2.1 kcal/mol   ΔE 11.3 ± 2.1 kcal/mol

From O=C1S[C@H]2N=N[C@@H]12
→ N#N.O=C1C=CS1: activation energy 26.4 ± 2.1 kcal/mol   ΔE -54.6 ± 0.5 kcal/mol
→ C1=NN=C1.O=C=S: activation energy 48.4 ± 0.6 kcal/mol   ΔE 20.7 ± 0.5 kcal/mol

From CCOCCC(O)CC
→ C/C=C/CCOCC.O: activation energy 72.0 ± 0.4 kcal/mol   ΔE 15.6 ± 0.4 kcal/mol
→ CC/C=C/COCC.O: activation energy 75.4 ± 0.4 kcal/mol   ΔE 15.6 ± 0.4 kcal/mol
→ CC.CCOCCC=O: activation energy 91.9 ± 0.4 kcal/mol   ΔE 15.5 ± 0.4 kcal/mol
→ CCC=O.CCOCC: activation energy 92.0 ± 0.4 kcal/mol   ΔE 14.3 ± 0.4 kcal/mol
→ C=C(O)CC.CCOC: activation energy 92.0 ± 2.0 kcal/mol   ΔE 22.0 ± 0.4 kcal/mol
→ CC[C@H](C)[C@H](O)CCO: activation energy 101.5 ± 0.4 kcal/mol   ΔE -4.2 ± 0.4 kcal/mol

From ClC1=NC(Br)=C=NC1
→ C=C(Cl)/N=C(/Br)C#N: activation energy 6.6 ± 2.1 kcal/mol   ΔE -41.2 ± 0.6 kcal/mol
→ ClC1=N[C]C(Br)=NC1: activation energy 36.0 ± 0.6 kcal/mol   ΔE 0.8 ± 0.6 kcal/mol
→ C=NC#CBr.N#CCl: activation energy 44.2 ± 0.6 kcal/mol   ΔE 12.8 ± 0.6 kcal/mol
→ ClC1=NC(Br)C#[N+][CH-]1: activation energy 56.6 ± 2.1 kcal/mol   ΔE 1.4 ± 0.6 kcal/mol

From C#CC(F)(CC)OCO
→ C=C=C(F)CC.O=CO: activation energy 46.3 ± 0.6 kcal/mol   ΔE -3.8 ± 0.6 kcal/mol
→ C#CC(O)(F)CC.C=O: activation energy 50.6 ± 0.6 kcal/mol   ΔE 15.3 ± 0.6 kcal/mol
→ C#C/C(=C/C)OCO.F: activation energy 55.2 ± 0.6 kcal/mol   ΔE 17.9 ± 0.6 kcal/mol
→ C=C1OCOC1(F)CC: activation energy 60.3 ± 0.6 kcal/mol   ΔE -29.6 ± 0.6 kcal/mol
→ CCC1(OCO)C=C1F: activation energy 61.6 ± 0.6 kcal/mol   ΔE 26.4 ± 0.6 kcal/mol
→ C=O.CCC(F)=C=CO: activation energy 61.7 ± 0.7 kcal/mol   ΔE 20.9 ± 0.6 kcal/mol
→ C=C.C=C=C(F)OCO: activation energy 64.1 ± 0.6 kcal/mol   ΔE 36.1 ± 0.6 kcal/mol
→ CCC1(F)C=COCO1: activation energy 79.2 ± 0.7 kcal/mol   ΔE -32.9 ± 0.6 kcal/mol

From BC(C)C#C/C(=C/NC)CC
→ BC(C)C#CC(=C)/C=N/C.C: activation energy 68.5 ± 0.8 kcal/mol   ΔE 13.8 ± 0.8 kcal/mol

From O=[N+]([O-])C1COOO1
→ C=[O+][O-].O=C[N+](=O)[O-]: activation energy 16.2 ± 0.6 kcal/mol   ΔE 6.0 ± 0.6 kcal/mol
→ O=C/C=[O+]\[O-].O=NO: activation energy 40.7 ± 0.6 kcal/mol   ΔE -6.1 ± 0.6 kcal/mol
→ O=NOC1COOO1: activation energy 54.2 ± 0.6 kcal/mol   ΔE -4.7 ± 0.6 kcal/mol

From COC1(/C=C/Cl)CCC1
→ C=O.ClCC=C1CCC1: activation energy 51.4 ± 0.7 kcal/mol   ΔE 12.5 ± 0.6 kcal/mol

From O=c1cccco1.Oc1ccno1
→ OC1(Oc2ccno2)C=CC=CO1: activation energy 25.5 ± 0.9 kcal/mol   ΔE 7.3 ± 0.9 kcal/mol
→ O=C1C[C@H]([C@H]2C=NOC2=O)C=CO1: activation energy 27.6 ± 0.9 kcal/mol   ΔE -15.6 ± 0.9 kcal/mol
→ O=C1O[C@H]2C=C[C@@H]1[C@H]1C=C(O)ON21: activation energy 32.6 ± 0.9 kcal/mol   ΔE 5.1 ± 0.9 kcal/mol
→ O=C1OC=CC[C@@H]1[C@@H]1C=NOC1=O: activation energy 34.1 ± 0.9 kcal/mol   ΔE -16.7 ± 0.9 kcal/mol
→ O=C1ON=C[C@H]1[C@@H]1CC=COC1=O: activation energy 35.3 ± 0.9 kcal/mol   ΔE -17.4 ± 0.9 kcal/mol
→ O=C1C=C[C@H]([C@@H]2C=NOC2=O)CO1: activation energy 36.9 ± 0.9 kcal/mol   ΔE -15.3 ± 0.9 kcal/mol
→ O=c1cccc(C2(O)C=CNO2)o1: activation energy 58.9 ± 0.9 kcal/mol   ΔE 4.2 ± 0.9 kcal/mol
→ O[C@]12ON=C[C@H]1[C@H]1C=COC(=C1)O2: activation energy 74.4 ± 0.9 kcal/mol   ΔE 66.3 ± 0.9 kcal/mol